Easiest reactions found, calculated (electronic energies, gas phase; products apart; from a machine-learned potential, ±0.5 kcal/mol)

{"reactant": "COC(C)(O)c1ccc(C)cc1", "reactions_kcal_mol": [{"product": "CC(=O)c1ccc(C)cc1.CO", "barrier": 42.4, "reaction_energy": 8.6, "type": "loss of methanol"}, {"product": "C=C(OC)c1ccc(C)cc1.O", "barrier": 75.9, "reaction_energy": 16.5, "type": "loss of water"}, {"product": "C.COC(=O)c1ccc(C)cc1", "barrier": 78.7, "reaction_energy": -6.7, "type": "loss of methane"}]}